Calculated reactions, lowest barriers found (gas phase, no zero-point energy; relative to the pair in contact; products in contact; ±0.6 kcal/mol)

From C=[NH2+].ClCc1ccc(Cl)cc1

| product | barrier (kcal/mol) | reaction energy (kcal/mol) | kind |
|---|---|---|---|
| ClCC1=C[C@H]2C[NH2+][C@@H]1C=C2Cl | 18.1 | 0.3 | [4+2] cycloaddition |
| ClCC1=C[C@H]2[NH2+]C[C@@H]1C=C2Cl | 18.3 | 3.1 | [4+2] cycloaddition |
| ClC[C@@]12C=C[C@@](Cl)(C=C1)[NH2+]C2 | 18.4 | 6.6 | [4+2] cycloaddition |
| [NH3+]CC1C=C(Cl)C=C/C1=C\Cl | 26.4 | 4.5 | addition |


From C=[NH2+].ClCc1cccs1

| product | barrier (kcal/mol) | reaction energy (kcal/mol) | kind |
|---|---|---|---|
| NCC1C=CC(CCl)=[S+]1 | 5.2 | -0.8 | addition |
| C=C1C=CC=[S+]1.NCCl | 9.5 | 8.6 | halogen transfer |
| C=N.ClCC1C=CC=[S+]1 | 19.0 | 17.2 | hydrogen transfer between molecules |


From C[O-].ClCc1ccccc1

| product | barrier (kcal/mol) | reaction energy (kcal/mol) | kind |
|---|---|---|---|
| COC1C=C[CH-]C(CCl)=C1 | 14.9 | 11.1 | addition |


From C[O-].ClCC1CCC1

| product | barrier (kcal/mol) | reaction energy (kcal/mol) | kind |
|---|---|---|---|
| COCC1CCC1.[Cl-] | 4.6 | -44.7 | substitution at carbon |
| C1C[C@@H]2C[C@H]12.CO.[Cl-] | 38.0 | -21.7 | loss of chloride |
| [CH2-]CC(CCl)COC | 43.0 | 20.9 |  |
| [CH2-]CCC(CCl)OC | 46.6 | 19.9 |  |
| [CH2-]C(CCl)CCOC | 68.5 | 16.4 |  |